Calculated relative energies of isomers, eV (gas phase, no zero-point energy; best shapes found; ±0.03 eV)

C=C(C)/C(=C/Cl)C(C)CC  0.00
C=CCCC(CCl)=C(C)C  0.05
C=C(C)[C@@]1(CCl)CC[C@H]1C  0.08